Calculated reactions, lowest barriers found (gas phase, electronic energies; products apart; machine-learned potential, ±3 kJ/mol)

Reactant: C=CSC(Br)(Br)C(C)=O
Product: CC(OCC=S)=C(Br)Br
Reaction energy: 78 kJ/mol
Barrier: 157 kJ/mol

Reactant: C=CSC(Br)(Br)C(C)=O
Product: C=C1OC(C)SC1(Br)Br
Reaction energy: -11 kJ/mol
Barrier: 220 kJ/mol

Reactant: C=CSC(Br)(Br)C(C)=O
Product: C=C1OCCSC1(Br)Br
Reaction energy: 6 kJ/mol
Barrier: 237 kJ/mol

Reactant: C=CSC(Br)(Br)C(C)=O
Product: C=CSC(Br)(Br)C(=C)O
Reaction energy: 45 kJ/mol
Barrier: 302 kJ/mol

Reactant: C=CSC(Br)(Br)C(C)=O
Product: C#C.CC(=O)C(S)(Br)Br
Reaction energy: 158 kJ/mol
Barrier: 369 kJ/mol